Dissociation, calculated (gas phase, electronic energies; products in contact; closed-shell steps only)

barrier, reaction energy in kJ/mol
NC1(Br)OCCS1>>[Br-].[NH2+]=C1OCCS1  40 ± 2  -14 ± 2
CN(O/C(O)=C\N)C(O)=S>>C/N=C(/O)[S-].[NH2+]=CC(=O)O  49 ± 3  -72 ± 3
CNC1(Br)OOCS1>>C/[NH+]=C1\OOCS1.[Br-]  56 ± 3  -11 ± 3
CCCC(NC)ON=S>>CCC/C=[NH+]/C.O=N[S-]  69 ± 3  +57 ± 3
CC(N)(Br)C1CPC1>>CC(=[NH2+])C1CPC1.[Br-]  81 ± 3  +49 ± 3
C[C@](F)(Br)N[C@H]1CC1(O)O>>C/C(F)=[NH+]/C1CC1(O)O.[Br-]  83 ± 3  +3 ± 3
CC(C)(/N=N/[C@H](S)Br)[C@@H](O)Cl>>CC(C)(/N=N/C=[SH+])C(O)Cl.[Br-]  187 ± 9  +138 ± 3
CSC(C)N(C)CO>>C/C=[N+](/C)CO.C[S-]  293 ± 9  +138 ± 2